Isomers by computed energy, kcal/mol (gas phase, electronic energies; best shapes found)

isomer,energy
B[C@]1(F)CC=C(P)[C@H](O)C(=O)O1,0.0
C[C@H](B[C@@]1(F)OC1=O)/C(P)=C/O,22.4 ± 0.8
O=C1OC1(F)[BH2-]C/C=C(/P)C=[OH+],31.7 ± 0.8

---

isomer,energy
CC(C=O)/N=C\S,0.0
CC1COSC=N1,6.3 ± 0.5
CC/C=N\C=S=O,13.2 ± 0.5
C=CCOSC=N,24.1 ± 0.5
[C-]#[N+]C(C)COS,28.6 ± 0.5

---

isomer,energy
C=CC(=O)C[SiH2]F,0.0
CC1(F)[SiH2]CC1=O,50.4 ± 0.5
C=C(F)C(=O)C[SiH3],50.7 ± 0.5
C=C(F)/C(O)=C/[SiH3],57.8 ± 0.5

---

isomer,energy
CC(=O)CCC[SiH2]Cl,0.0
ClCC1CCC[SiH2]O1,5.2 ± 0.6
O=C(CCl)CCC[SiH3],42.4 ± 0.6
O/C(=C\CC[SiH3])CCl,50.6 ± 0.6
O/C(=C/Cl)CCC[SiH3],52.6 ± 0.6
O/C(=C/CC[SiH3])CCl,53.1 ± 0.6

---

isomer,energy
C=C[SiH](CC)OCCC,0.0
CCCCC(=O)[SiH2]CC,23.6 ± 0.6
C=C(OCCC)[SiH2]CC,36.0 ± 0.6

---

isomer,energy
C/C(O)=C/C(=O)OC=O,0.0
C/C(O)=C\C(=O)OC=O,7.3 ± 0.4
CC1(O)C=C(OC=O)O1,38.6 ± 0.4